Computed reactions and their energies (gas phase, no zero-point energy; reactants and products apart; ±0.6 kcal/mol)

{"reactant": "C=C[C@H](OCC)[C@H](C)S", "reactions_kcal_mol": [{"product": "C/C=C/OCC.CC=S", "reaction_energy": 19.7}, {"product": "C/C=C/C(C)S.CC=O", "reaction_energy": 3.2, "type": "loss of acetaldehyde"}, {"product": "C/C=C/OCC.C=CS", "reaction_energy": 22.4}, {"product": "CCOC/C=C/C(C)S", "reaction_energy": 1.7, "type": "[1,3] shift of a group"}, {"product": "C=C.C=C[C@H](O)[C@H](C)S", "reaction_energy": 17.8, "type": "loss of ethylene"}, {"product": "C=C=CC(C)S.CCO", "reaction_energy": 28.2, "type": "loss of ethanol"}]}

{"reactant": "CCSC(O)=S.ClCC1(Br)CC1", "reactions_kcal_mol": [{"product": "CCSC(=S)OCCC(Br)CCl", "reaction_energy": -24.5}]}